Loss of hydrogen chloride: 15 computed examples (gas phase, no zero-point energy; products apart; closed-shell steps only; from a machine-learned potential, ±2 kJ/mol)

(reaction energy; kJ/mol)
- CN(CF)C(O)Cl → CN(C=O)CF.Cl: -23
- C=CC(O)(Cl)OC → C=CC(=O)OC.Cl: -36
- CS/N=C1/SNN1Cl → CS/N=C1\N=NS1.Cl: -66
- ClC1(Cl)CNCN1 → Cl.ClC1=NCNC1: +35
- C[C@H]1COC[C@H](Cl)N1 → CC1COCC=N1.Cl: +76
- N[C@H]1C[C@]2(Cl)NCC(CF)=C12 → Cl.NC1CC2=C1/C(=C/F)CN2: +83
- CC[C@](O)(Cl)[C@H]1CO1 → CCC(=O)C1CO1.Cl: +35
- C[C@H](Cl)C[C@@H]1CC1(C)C → C/C=C/C1CC1(C)C.Cl: +79
- CC(Cl)C1=CCCS1 → C/C=C1\C=CCS1.Cl: +58
- ClC1(Cl)CNCN1 → Cl.ClC12CN1CN2: +210
- COCC(Cl)NN → COC/C=[NH+]\[NH-].Cl: +142
- O=CC1(Cl)C=CC1 → Cl.O=CC1=CC=C1: +200
- COC(C)(C)OCC(Cl)CF → COC(C)(C)O/C=C\CF.Cl: +84
- C=CC(Cl)(CF)C(O)O → C=C=C(CF)C(O)O.Cl: +119
- C=C(Cl)/C(C)=N/C(C)C → C=C=C(C)N=C(C)C.Cl: +110